Calculated reactions, lowest barriers found (electronic energies, gas phase; products apart; ±0.8 kcal/mol)

{
  "reactant": "CCC1([SiH2]C)OCOC=C1S",
  "reactions_kcal_mol": [
    {
      "product": "C=O.CC/C([SiH2]C)=C(\\S)C=O",
      "barrier": 37.7,
      "reaction_energy": 12.4,
      "type": "retro-[4+2] cycloaddition"
    },
    {
      "product": "CC[C@]1([SiH2]C)OC[O+]=C[C@@H]1[S-]",
      "barrier": 48.1,
      "reaction_energy": 47.0,
      "type": "[1,2] hydrogen shift"
    },
    {
      "product": "C=C.C[SiH2]C1=C(S)COCO1",
      "barrier": 59.9,
      "reaction_energy": 25.3,
      "type": "loss of ethylene"
    },
    {
      "product": "CCC1([SiH2]C)OCOCC1=S",
      "barrier": 61.4,
      "reaction_energy": 2.3,
      "type": "[1,3] hydrogen shift"
    },
    {
      "product": "C=[SiH2].CCC1=C(S)COCO1",
      "barrier": 64.1,
      "reaction_energy": 48.2
    },
    {
      "product": "CCC(=[SiH]\\C)/C(S)=C\\OCO",
      "barrier": 69.8,
      "reaction_energy": 28.1
    },
    {
      "product": "C=C(S)[C@]1(CC)OCO[Si@@H]1C",
      "barrier": 78.1,
      "reaction_energy": -31.7
    }
  ]
}